Computed reactions, easiest found (gas phase, electronic energies; reactants and products apart; closed-shell steps only; from a machine-learned potential, ±0.8 kcal/mol)

Reactant: CNC1(C)CCN=CO1
Product: C=C(C)NC.C=NC=O
Barrier: 38.5 kcal/mol
Reaction energy: +34.2 kcal/mol

Reactant: CNC1(C)CCN=CO1
Product: C/N=C(/C)CC/N=C\O
Barrier: 40.5 kcal/mol
Reaction energy: +13.9 kcal/mol

Reactant: CNC1(C)CCN=CO1
Product: C=C(CC/N=C\O)NC
Barrier: 40.5 kcal/mol
Reaction energy: +14.6 kcal/mol

Reactant: CNC1(C)CCN=CO1
Product: CN/C(C)=C\CNC=O
Barrier: 58.8 kcal/mol
Reaction energy: +0.9 kcal/mol

Reactant: CNC1(C)CCN=CO1
Product: C=C1CCN=CO1.CN
Barrier: 74.5 kcal/mol
Reaction energy: +25.3 kcal/mol

Reactant: CNC1(C)CCN=CO1
Product: C.C/N=C1\CCN=CO1
Barrier: 104.6 kcal/mol
Reaction energy: +16.5 kcal/mol

Reactant: C=CCN1C(=O)CC(=O)NC1=O
Product: C=CCN1C(=O)CC(O)=NC1=O
Barrier: 47.5 kcal/mol
Reaction energy: +13.8 kcal/mol

Reactant: C=CCN1C(=O)CC(=O)NC1=O
Product: C=CCN1C(=O)CC(=O)N=C1O
Barrier: 48.1 kcal/mol
Reaction energy: +19.1 kcal/mol

Reactant: C=CCN1C(=O)CC(=O)NC1=O
Product: C=CCOC1=NC(=O)NC(=O)C1
Barrier: 54.5 kcal/mol
Reaction energy: +19.5 kcal/mol

Reactant: C=CCN1C(=O)CC(=O)NC1=O
Product: C=CCOC1=NC(=O)CC(=O)N1
Barrier: 55.5 kcal/mol
Reaction energy: +24.5 kcal/mol

Reactant: C=CCN1C(=O)CC(=O)NC1=O
Product: C=CCNC(=O)NC(=O)C=C=O
Barrier: 72.0 kcal/mol
Reaction energy: +36.2 kcal/mol

Reactant: C=CCN1C(=O)CC(=O)NC1=O
Product: O=c1cc2n(c(=O)[nH]1)CCCO2
Barrier: 76.6 kcal/mol
Reaction energy: -0.2 kcal/mol

Reactant: C=CCN1C(=O)CC(=O)NC1=O
Product: C=CCNC(=O)CC(=O)N=C=O
Barrier: 87.1 kcal/mol
Reaction energy: +23.2 kcal/mol

Reactant: C=CCN1C(=O)CC(=O)NC1=O
Product: O=C1CC2=NCC(CO2)C(=O)N1
Barrier: 94.7 kcal/mol
Reaction energy: +32.3 kcal/mol

Reactant: C=CCN1C(=O)CC(=O)NC1=O
Product: C=CCN(C(C)=O)C(=O)N=C=O
Barrier: 112.7 kcal/mol
Reaction energy: +21.0 kcal/mol

Reactant: C=C(O)C#CO/C(=C\C)CCl
Product: C[C@H]1CC(O)=C=C2O[C@]21CCl
Barrier: 47.6 kcal/mol
Reaction energy: +14.9 kcal/mol

Reactant: CC(O)(F)CP.S=CCC1C=C1
Product: CC(O)(F)CPC=S.CC1C=C1
Barrier: 60.6 kcal/mol
Reaction energy: -2.9 kcal/mol